Calculated relative energies of isomers, kJ/mol (electronic energies, gas phase; best shapes found; machine-learned potential, ±3 kJ/mol)

C/C(O)=C(\C)C(=S)S < CC(=O)C(C)C(=S)S < CC(=O)C(C)=C(S)S < C[C@H]1C(=S)SO[C@H]1C < C=C(O)C(C)C(=S)S
0, 7, 41, 44, 58

ClCc1ccc(C2CC2)[nH]1 < ClCC1C=CC(C2CC2)=N1 < ClCC1=NC(C2CC2)C=C1 < ClCC12C=CC(=CCC1)N2 < ClCC1=CC[C@@]2(N1)[C@H]1C[C@H]12 < ClC[C@H]1C=C[C@@]2(N1)[C@H]1C[C@H]12
0, 49, 64, 174, 175, 194

CS[C@H]1S[SiH2]S[C@@]1(C)F < CS/C(S[SiH2]S)=C(\C)F < C/[S+]=C(\S[SiH2][S-])C(C)F
0, 54, 130

COC(=O)C1=CCC(=O)N1 < COC(=O)c1ccc(O)[nH]1 < COC(=O)C1C=CC(O)=N1 < COC(=O)C1=NC(O)C=C1 < CO/C([O-])=C1\C=CC(=O)[NH2+]1 < CO/C([O-])=C1/C=CC(=O)[NH2+]1 < CO/C([O-])=C1\C=CC([OH2+])=N1
0, 13, 63, 116, 117, 123, 288